Loss of hydrogen fluoride, calculated (gas phase, electronic energies; products apart, ions in contact; closed-shell steps only)

barrier, reaction energy in kcal/mol
CC[C@@](C)(F)[C@@H](CS)[C@H](C)F>>C/C=C(\CS)C(C)(F)CC.F  60.0 ± 0.8  +12.0 ± 0.8
CC1(C)N[C@@H]1[C@@H](F)Cl>>CC1(C)N/C1=C/Cl.F  78.1 ± 0.6  +23.3 ± 0.6
CCCC(C)(F)CCl>>CCC/C(C)=C/Cl.F  62.1 ± 0.6  +15.3 ± 0.6
CO[C@@H](SC)[C@@H](C)F>>C/C=C(\OC)SC.F  64.4 ± 0.6  +11.9 ± 0.6
N#CCCBOC(F)(F)F>>F.N#CCCB1OC1(F)F  110.6 ± 0.7  +36.9 ± 0.7
BCCF>>BC=C.F  52.1 ± 0.3  +9.8 ± 0.3
O=NC(CCF)c1ccc(F)cc1>>C=CC(N=O)c1ccc(F)cc1.F  64.0 ± 0.9  +14.4 ± 0.9
COC(CF)N=O>>C=C(N=O)OC.F  61.9 ± 0.6  +5.5 ± 0.5
CO[C@@H](SC)[C@@H](C)F>>C=CC(OC)SC.F  61.6 ± 0.6  +17.0 ± 0.6
CC(=O)OC(CC(F)(F)F)N=O>>CC(=O)OC(C=C(F)F)N=O.F  75.4 ± 0.8  +32.0 ± 0.8
CCC[C@@H](O)[C@H](N)F>>CCCC(O)C=N.F  44.9 ± 0.6  +16.1 ± 0.6
CO[C@@]1(Br)SCO[C@]1(F)NO>>COC1(Br)SCO/C1=N\O.F  43.1 ± 0.8  +4.3 ± 0.8
O=P([O-])(O)OCC(F)F>>F.O=P1([O-])OCC(F)O1  65.8 ± 0.7  -10.0 ± 0.6
N[C@@H](O)[C@@H](P)C[C@](N)(F)P>>F.N=C(P)C[C@H](P)[C@@H](N)O  32.2 ± 0.7  +10.2 ± 0.7
NS[C@@](Cl)(O[C@@H]1CN1)[C@@H](F)P>>F.NS[C@](Cl)(C=P)O[C@@H]1CN1  55.1 ± 0.8  +11.2 ± 0.8
C=C1ONCC1(C)F>>C=C1CNOC1=C.F  55.8 ± 0.6  +15.9 ± 0.6
FCC1=CCC1(F)F>>C=C1C=CC1(F)F.F  80.2 ± 0.6  +13.5 ± 0.6
CS[C@@]1(CN)C[C@H]1F>>CSC1(CN)C=C1.F  79.8 ± 0.6  +34.9 ± 0.6
CC1(F)CC(CBr)=C1CF>>C=C1CC(CBr)=C1CF.F  58.8 ± 0.7  +16.8 ± 0.7
N[C@@H](O)[C@@H](P)C[C@](N)(F)P>>F.NC(=P)C[C@H](P)[C@@H](N)O  35.8 ± 0.7  +6.6 ± 0.7
CC[C@@H](F)S[C@@H](C)Br>>C/C=C/SC(C)Br.F  55.7 ± 0.6  +13.6 ± 0.6
C[C@@H]1S[C@@]1(F)[C@H](F)CN>>CC1S/C1=C(/F)CN.F  68.6 ± 0.6  +20.9 ± 0.6
N/C(Br)=C1/NC(F)C=C1S>>F.N/C(Br)=C1/N=CC=C1S  29.8 ± 0.7  -0.8 ± 0.7
CCCC(C)(F)CCl>>CCC/C(C)=C\Cl.F  59.2 ± 0.6  +15.1 ± 0.6
C[C@@H](N)C[C@H](N)F>>CC(N)/C=C/N.F  43.8 ± 0.5  +18.6 ± 0.5